NC(=O)CCl with 5 partners: lowest computed barriers found (gas phase, electronic energies; relative to separate molecules; from a machine-learned potential, ±1.8 kJ/mol)

hydrogen bromide: NC(O)(Br)CCl, barrier 45 kJ/mol, ΔE 17 kJ/mol
hydrogen fluoride: NC(O)(F)CCl, barrier 117 kJ/mol, ΔE 6 kJ/mol
pyrrole: N[C@]1(CCl)O[C@H]2C=C[C@@H]1N2, barrier 176 kJ/mol, ΔE 117 kJ/mol
water: NC(O)(O)CCl, barrier 178 kJ/mol, ΔE 13 kJ/mol
N,N-dimethylvinylamine: CN(C)C(Cl)CCC(N)=O, barrier 217 kJ/mol, ΔE -116 kJ/mol